Calculated relative energies of isomers, kJ/mol (electronic energies, gas phase; best shapes found; machine-learned potential, ±3 kJ/mol)

C=C[Si@](C)(Cl)S[C@](C)(F)S < C[C@@](F)(S)[Si@@](C)(Cl)[C@H]1CS1 < C[C@@]1(F)SCC[Si@]1(C)SCl < C=C[Si@](C)(SCl)[C@](C)(F)S
0, 49, 68, 149

---

C[C@H](OC=O)[C@](C)(O)CN < C[C@H](O)[C@@](C)(CN)OC=O < C[C@H](O)[C@@]1(C)CN[C@H](O)O1 < C[C@@H]1O[C@@H](O)O[C@]1(C)CN
0, 10, 20, 27